Computed reactions, easiest found (gas phase, no zero-point energy; relative to separate molecules; closed-shell steps only; from a machine-learned potential)

reaction, barrier, reaction energy (kcal/mol)
C=CC=O.COO -> COOC(C)C=O | 44.9 ± 0.3 | -18.5 ± 0.3
C=CC=O.COO -> O/C=C\CCOO | 53.2 ± 0.3 | -18.0 ± 0.3
FCc1cc[n+]([B-](F)(F)F)cc1 -> FCC1=CC(F)N(B(F)F)C=C1 | 61.6 ± 0.8 | +43.8 ± 0.8
NCC1CC1.[N-]=[N+]=N -> N=N[N-][NH2+]CC1CC1 | 25.1 ± 0.6 | +24.4 ± 0.6
NCC1CC1.[N-]=[N+]=N -> N=NN1CCC1CN | 57.1 ± 0.6 | -9.4 ± 0.6